Easiest reactions found, calculated (electronic energies, gas phase; from a machine-learned potential)

reaction, barrier, reaction energy (kcal/mol)
OP1C2=CC[C@@H](CO2)[C@H]1F >> C=CC(=O)P(O)C(F)C=C  34.4 ± 0.7  -17.4 ± 0.7
OP1C2=CC[C@@H](CO2)[C@H]1F >> O=C1[C@H]2C[C@H](C2)[C@@H](F)P1O  49.7 ± 2.1  -31.1 ± 0.7